Calculated start, saddle point and product (electronic energies, gas phase; from a machine-learned potential, ±0.6 kcal/mol)

C=C1SCNC2CC=C12 → C=CC1=CNCSC1=C (ring opening)

Reactant (Å):
C -1.52 -1.11 -2.14
C -0.91 -0.91 -0.97
S -1.08 -2.03 0.40
C -0.59 -0.86 1.73
N 0.78 -0.39 1.67
C 1.11 0.18 0.36
C 1.13 1.73 0.19
C 0.05 1.52 -0.84
C -0.02 0.19 -0.65
H -1.32 -0.45 -2.97
H -2.21 -1.93 -2.29
H -1.27 -0.02 1.69
H -0.75 -1.40 2.66
H 1.40 -1.15 1.88
H 2.02 -0.29 -0.02
H 2.07 2.18 -0.15
H 0.80 2.24 1.09
H -0.51 2.20 -1.47

Transition state (Å), 22.3 kcal/mol above it:
C -1.74 -0.91 -1.94
C -0.97 -0.86 -0.84
S -1.12 -2.11 0.41
C -0.53 -1.07 1.79
N 0.83 -0.63 1.62
C 1.09 0.01 0.42
C 1.05 2.03 -0.03
C 0.28 1.41 -1.06
C 0.06 0.14 -0.58
H -1.60 -0.19 -2.74
H -2.50 -1.67 -2.06
H -1.18 -0.20 1.85
H -0.62 -1.66 2.69
H 1.53 -1.30 1.91
H 2.12 -0.04 0.09
H 1.84 2.75 -0.25
H 0.58 2.17 0.93
H 0.04 1.82 -2.03

Product (Å), at -16.8 kcal/mol:
C -1.94 -0.28 -1.49
C -1.03 -0.63 -0.56
S -1.23 -2.16 0.29
C -0.60 -1.53 1.88
N 0.74 -1.01 1.79
C 1.04 -0.18 0.72
C 1.17 2.33 -0.92
C 0.61 1.16 -1.26
C 0.20 0.12 -0.30
H -1.81 0.61 -2.09
H -2.82 -0.88 -1.65
H -1.27 -0.73 2.19
H -0.63 -2.34 2.60
H 1.48 -1.63 2.07
H 2.03 0.26 0.75
H 1.50 3.02 -1.67
H 1.29 2.60 0.12
H 0.45 0.94 -2.31

Changing bonds at start, saddle and product (Å; atoms numbered as listed): C6–C7 1.57, 2.07, 3.00